Computed reactant, transition state and product (gas phase, electronic energies; machine-learned potential, ±0.6 kcal/mol)

C/C(CN)=N\CO → C=NC(=C)CN.O (loss of water)

Start (Å)
C 0.840 0.727 1.219
C -0.011 -0.162 0.353
C -0.123 -1.597 0.818
N -0.894 -2.502 -0.006
N -0.623 0.185 -0.710
C -0.487 1.565 -1.143
O 0.825 1.873 -1.573
H 1.762 0.978 0.698
H 0.335 1.666 1.444
H 1.086 0.230 2.156
H -0.544 -1.578 1.827
H 0.891 -1.991 0.936
H -0.451 -2.577 -0.912
H -1.791 -2.076 -0.198
H -0.707 2.265 -0.334
H -1.200 1.732 -1.950
H 1.003 1.340 -2.351

Saddle point (Å), 55.3 kcal/mol above the start
C 0.812 0.684 1.135
C -0.092 -0.151 0.473
C -0.174 -1.611 0.881
N -0.834 -2.521 -0.033
N -0.821 0.202 -0.594
C -0.653 1.496 -0.966
O 1.000 1.783 -1.209
H 1.277 1.274 -0.269
H 0.567 1.738 1.260
H 1.400 0.260 1.938
H -0.697 -1.640 1.839
H 0.837 -1.969 1.081
H -0.345 -2.515 -0.919
H -1.750 -2.147 -0.250
H -0.810 2.290 -0.233
H -1.032 1.747 -1.950
H 1.226 1.160 -1.909

Product (Å), 9.0 kcal/mol from the start
C 0.874 1.071 1.613
C 0.174 0.261 0.812
C 0.245 -1.244 0.879
N 1.027 -1.880 -0.172
N -0.623 0.767 -0.244
C -1.484 1.659 0.035
O -0.156 -0.590 -2.761
H -0.400 -0.014 -2.019
H 0.862 2.144 1.481
H 1.505 0.659 2.385
H -0.765 -1.651 0.840
H 0.666 -1.516 1.847
H 1.951 -1.471 -0.208
H 0.607 -1.733 -1.081
H -1.647 2.014 1.053
H -2.084 2.081 -0.764
H -0.843 -0.475 -3.418

Changing bonds at start, saddle and product (Å; atoms numbered as listed): C1–H8 1.09, 1.59, 4.00; C6–O7 1.41, 1.70, 3.83; O7–H8 2.62, 1.10, 0.97


C=CC(=O)Cc1ccncc1 → C=C/C(O)=C\c1ccncc1 ([1,3] hydrogen shift)

Start (Å)
C -1.357 2.247 -0.261
C -0.473 2.187 -1.260
C 0.828 1.487 -1.183
O 1.538 1.418 -2.169
C 1.250 0.824 0.115
C 0.554 -0.498 0.324
C 0.347 -1.386 -0.728
C -0.281 -2.600 -0.474
N -0.703 -2.984 0.734
C -0.497 -2.128 1.737
C 0.114 -0.889 1.584
H -1.173 1.774 0.694
H -2.299 2.762 -0.381
H -0.673 2.644 -2.220
H 1.059 1.479 0.964
H 2.325 0.664 0.042
H 0.668 -1.142 -1.731
H -0.453 -3.298 -1.282
H -0.838 -2.448 2.713
H 0.247 -0.243 2.442

Saddle point (Å), 62.3 kcal/mol above the start
C -1.523 1.726 -0.948
C -0.379 1.974 -1.596
C 0.906 1.601 -1.026
O 1.990 2.063 -1.532
C 1.250 0.766 0.095
C 0.521 -0.449 0.471
C 0.079 -1.364 -0.489
C -0.595 -2.508 -0.088
N -0.855 -2.817 1.188
C -0.418 -1.949 2.104
C 0.261 -0.776 1.804
H -1.520 1.220 0.008
H -2.476 2.024 -1.361
H -0.361 2.480 -2.551
H 1.581 1.390 0.924
H 2.444 1.219 -0.714
H 0.271 -1.195 -1.541
H -0.938 -3.221 -0.827
H -0.630 -2.202 3.135
H 0.576 -0.116 2.601

Product (Å), 10.2 kcal/mol from the start
C -1.426 1.550 -1.285
C -0.168 1.688 -1.707
C 1.013 1.564 -0.845
O 1.922 2.537 -1.156
C 1.239 0.676 0.140
C 0.415 -0.479 0.519
C -0.195 -1.330 -0.405
C -0.923 -2.419 0.051
N -1.083 -2.731 1.342
C -0.483 -1.925 2.221
C 0.266 -0.811 1.866
H -1.652 1.306 -0.257
H -2.253 1.675 -1.968
H 0.038 1.971 -2.732
H 2.132 0.825 0.739
H 2.720 2.394 -0.642
H -0.099 -1.152 -1.466
H -1.399 -3.086 -0.658
H -0.608 -2.184 3.265
H 0.726 -0.203 2.634

Bond lengths, start to saddle to product (Å; atoms in order): C5–H16 1.09, 1.51, 2.40; O4–H16 2.46, 1.26, 0.96


N#CC(O)CB(O)O → C=CC#N.OB(O)O

Start (Å)
C -0.900 0.116 0.780
O -1.518 -1.012 0.189
C -1.152 0.139 2.235
N -1.323 0.128 3.379
C 0.592 0.173 0.473
B 0.825 0.174 -1.088
O 1.723 -0.705 -1.613
O 0.114 1.086 -1.813
H -1.399 0.978 0.340
H -1.129 -1.804 0.571
H 1.009 1.085 0.906
H 1.098 -0.668 0.951
H 1.837 -0.656 -2.563
H 0.242 1.061 -2.761

Saddle point (Å), 37.8 kcal/mol above the start
C -0.719 0.427 1.038
O -1.158 -0.594 -0.465
C -0.762 -0.600 2.051
N -0.786 -1.409 2.877
C 0.512 0.940 0.584
B 0.212 -0.076 -0.927
O 1.165 -1.109 -0.919
O 0.012 0.722 -2.054
H -1.624 1.011 0.960
H -1.081 -1.542 -0.301
H 0.510 1.979 0.293
H 1.406 0.567 1.061
H 1.508 -1.286 -1.794
H 0.828 1.067 -2.417

Product (Å), -19.6 kcal/mol from the start
C -0.188 1.247 1.725
O -0.527 -0.746 -0.795
C -0.039 -0.133 2.076
N 0.064 -1.261 2.316
C 0.170 2.233 2.550
B -0.096 -1.093 -2.037
O 0.385 -2.361 -2.235
O -0.181 -0.120 -2.994
H -0.599 1.426 0.742
H -0.415 -1.452 -0.155
H 0.048 3.262 2.253
H 0.594 2.031 3.522
H 0.673 -2.560 -3.124
H 0.132 -0.378 -3.859

Bond lengths, start to saddle to product (Å; atoms in order): C1–O2 1.42, 1.87, 3.23; C5–B6 1.58, 1.84, 5.67; O2–B6 2.92, 1.54, 1.36